Calculated reactions (gas phase, no zero-point energy; machine-learned potential, ±0.6 kcal/mol)

C[C@H]1[C@@](C)(O)[C@@:1]1([OH:2])[Cl:3]>>C[C@H]1[C@@](C)(O)[C:1]1=[O:2].[ClH:3]
broken C1–Cl3, O2–H4; formed Cl3–H4
barrier 39.0 kcal/mol

C[C@@]1(O)[C@H:1](C)[C@@:2]1(Cl)[OH:3]>>CC(O)([CH2:1]C)[C:2](Cl)=[O:3]
broken C1–C2, O3–H4; formed C1–H4
barrier 67.5 kcal/mol

C[C@@H]1[C@](O)(Cl)[C@:1]1([CH3:2])[OH:3]>>C[C@@H]1[C@](O)(Cl)[C:1]1=[CH2:2].[OH2:3]
broken C1–O3, C2–H4; formed O3–H4
barrier 79.4 kcal/mol